Retro-[2+2] cycloaddition, calculated (gas phase, electronic energies; products apart; closed-shell steps only; from a machine-learned potential)

reaction energy, barrier in eV
C[C@@]1(O)C[C@@H](N)C1=C=S>>C=C(C)O.NC=C=C=S  0.69 ± 0.03  1.91 ± 0.03
CC1(C)C(=O)[C@@]2(Br)CC[C@@H]12>>BrC1=CCC1.CC(C)=C=O  1.40 ± 0.03  2.37 ± 0.03
C=C=C1C(=O)CN1C>>C=C=C=C=O.C=NC  1.06 ± 0.02  2.39 ± 0.09
NC1(F)CSC1=O>>C=C(N)F.O=C=S  -0.02 ± 0.02  2.49 ± 0.02
C=C1CN(CCN)C1O>>C=C=CO.C=NCCN  1.35 ± 0.03  2.56 ± 0.03
O=C1S[C@@]2(Cl)C[C@@H]12>>ClC1=CC1.O=C=S  0.92 ± 0.02  2.69 ± 0.02
CC1(O)CC=N1>>C#N.C=C(C)O  0.03 ± 0.02  2.71 ± 0.02
COC1(F)CC(=N)C1(C)C>>C=C=N.COC(F)=C(C)C  1.49 ± 0.03  2.72 ± 0.03
C[C@@]1(N)CO[C@H]1CF>>C/C(N)=C\CF.C=O  0.30 ± 0.02  2.94 ± 0.09
CC(=O)N1CCC1(F)Cl>>C=C.CC(=O)/N=C(\F)Cl  1.25 ± 0.03  3.50 ± 0.03